Isomers, calculated energies in kcal/mol (electronic energies, gas phase; best shapes found; from a machine-learned potential, ±0.8 kcal/mol)

| isomer | energy |
|---|---|
| CCCC1(C)CC(=N)NP1C | 0.0 |
| CP(N)C1(C)CCCC(=N)C1 | 3.1 |
| CCCC(C)(CC#N)P(C)N | 5.8 |
| CP(N)C(C)(C)CCCC#N | 7.2 |